Loss of formaldehyde, calculated reaction energy (electronic energies, gas phase; products apart; closed-shell steps only; ±0.6 kcal/mol)

(reaction energy; kcal/mol)
- CC(C)=NOC(=S)SCO → C=O.CC(C)=NOC(=S)S: 22.0
- O=C1CCN=C(F)C1CO → C=O.OC1=CC(F)=NCC1: 25.9
- CC=C=CC(NN)OC → C/C=C\C=C/NN.C=O: -1.2
- CON(CO)SC → C=O.CSNCO: -20.3
- C/C=C\C(C)(OC)[SiH2]P → C=O.CC/C=C(/C)[SiH2]P: 5.6
- O=CC1C=CCNC1=O → C=O.O=c1cccc[nH]1: 10.1
- O=C1CC([N+](=O)[O-])CO1 → C=O.O=C=C/C=[N+](/[O-])O: 60.3
- CCOC(=O)N(C)C=O → C=NC(=O)OCC.C=O: 48.3
- COCCC=C=C(C)C → C=O.CCC=C=C(C)C: 8.5
- C/C=C(/C(=O)CC)C(=O)CO → C/C=C(\C=O)C(=O)CC.C=O: 24.8